Calculated barriers (gas phase, no zero-point energy; closed-shell steps only; from a machine-learned potential, ±0.4 kcal/mol)

C[NH:1][CH:2](C)[O:3]N>>C/[N:1]=[CH:2]\C.N[OH:3]
broken N1-H4, C2-O3; formed O3-H4
Ea = 52.6 kcal/mol

C[NH:1][CH:2](C)[O:3]N>>C/[N:1]=[CH:2]/C.N[OH:3]
broken N1-H4, C2-O3; formed O3-H4
Ea = 60.6 kcal/mol

OCC[O:1][CH2:2][SH:3]>>OCC[OH:1].[CH2:2]=[S:3]
broken O1-C2, S3-H4; formed O1-H4
Ea = 42.9 kcal/mol

C(OC[SH:3])[CH2:2][OH:1]>>C1OC[S:3][CH2:2]1.[OH2:1]
broken O1-C2, S3-H4; formed O1-H4, C2-S3
Ea = 66.1 kcal/mol

SCO[CH2:3][CH2:2][OH:1]>>SCO[CH:3]=[CH2:2].[OH2:1]
broken O1-C2, C3-H4; formed O1-H4
Ea = 76.6 kcal/mol

SC[O:4][CH2:3][CH2:2][OH:1]>>SC[OH:4].[O:1]=[CH:2][CH3:3]
broken O1-H5, C2-H6, C3-O4; formed C3-H6, O4-H5
Ea = 77.2 kcal/mol

SCO[CH2:3][CH2:2][OH:1]>>SCO[CH3:3].[O:1]=[CH2:2]
broken O1-H4, C2-C3; formed C3-H4
Ea = 89.8 kcal/mol

SCOC[CH2:2][OH:1]>>SCOC[CH:2]=[O:1].[H:3][H:4]
broken O1-H3, C2-H4; formed H3-H4
Ea = 95.0 kcal/mol

CC(F)(C[OH:3])P1C[C:2]1=[CH2:1]>>C[C@]1(F)C[O:3][C@:2]2([CH3:1])CP12
broken O3-H4; formed C1-H4, C2-O3
Ea = 55.7 kcal/mol

C[C:3](F)([P:2]1CC1=[CH2:1])[CH2:4]O>>C/[C:3](F)=[CH:4]\O.C1C([CH3:1])=[P:2]1
broken P2-C3, C4-H5; formed C1-H5
Ea = 56.4 kcal/mol

C=C1CP1[C:1](C)([F:2])[CH2:3]O>>C=C1CP1/[C:1](C)=[CH:3]/O.[FH:2]
broken C1-F2, C3-H4; formed F2-H4
Ea = 60.5 kcal/mol

CC(F)(C[OH:3])P1C[C:2]1=[CH2:1]>>C[C@]1(F)C[O:3][C@@:2]2([CH3:1])CP12
broken O3-H4; formed C1-H4, C2-O3
Ea = 65.4 kcal/mol

C=C1CP1[C:1](C)(F)[CH2:2][OH:3]>>C=C1CP1[CH:1](C)F.[CH2:2]=[O:3]
broken C1-C2, O3-H4; formed C1-H4
Ea = 97.6 kcal/mol